Computed reactions, easiest found (gas phase, electronic energies; products apart; machine-learned potential, ±0.6 kcal/mol)

Reactions of CC(Cl)C(=S)C(=O)O

| product | reaction energy (kcal/mol) | barrier (kcal/mol) |
|---|---|---|
| C[C@@H](Cl)[C@@]1(S)OC1=O | 24.4 | 35.5 |
| C/C(Cl)=C1\SC1(O)O | 29.1 | 51.9 |
| C=CC(=S)C(=O)O.Cl | 15.1 | 57.3 |
| C/C(Cl)=C(\S)C(=O)O | 0.3 | 62.3 |